Partners for COC(=O)CCCl: lowest calculated barriers found (gas phase, electronic energies; relative to separate molecules; ±0.8 kcal/mol)

formic acid: COC(O)(CCCl)OC=O, barrier 14.8 kcal/mol, ΔE 3.9 kcal/mol
acetic acid: COC(O)(CCCl)OC(C)=O, barrier 15.4 kcal/mol, ΔE 5.1 kcal/mol
N,N-dimethylvinylamine: CO/C(=C\CCl)OC(C)N(C)C, barrier 31.9 kcal/mol, ΔE 10.2 kcal/mol
hydrogen fluoride: COC(O)(F)CCCl, barrier 32.8 kcal/mol, ΔE 1.1 kcal/mol
cyclopentadiene: COC(O)(CCCl)C1C=CC=C1, barrier 39.6 kcal/mol, ΔE 4.5 kcal/mol
methanethiol: COC(O)(CCCl)SC, barrier 41.0 kcal/mol, ΔE 5.5 kcal/mol
phenol: CO[C@](O)(CCCl)[C@@H]1C=CC=CC1=O, barrier 41.5 kcal/mol, ΔE 22.2 kcal/mol
water: COC(O)(O)CCCl, barrier 43.7 kcal/mol, ΔE 3.8 kcal/mol
1-methoxybutadiene: CO[C@H]1C=CCO[C@@]1(CCCl)OC, barrier 45.3 kcal/mol, ΔE 0.9 kcal/mol